Calculated barriers (electronic energies, gas phase; from a machine-learned potential, ±1.8 kJ/mol)

C=CC[CH:1](C=[CH2:2])[O:3][CH2:4][SiH3] → C=CC/[CH:1]=C/[CH3:2].[SiH3][CH:4]=[O:3] (fragmentation): broken C1–O3, C4–H5; formed C2–H5; activation energy 186 kJ/mol

C=CCC(C=C)[O:1][CH2:2][SiH3:3] → C=CCC(C=C)[O:1][SiH2:3][CH3:2] (rearrangement): broken O1–C2, Si3–H4; formed O1–Si3, C2–H4; activation energy 269 kJ/mol

[SiH3]CO[CH:3](C=[CH2:4])C[CH:2]=[CH2:1] → [SiH3]CO[C:3]1=C[CH2:4][CH2:1][CH2:2]C1 (rearrangement): broken C3–H5; formed C1–C4, C2–H5; activation energy 279 kJ/mol

* * *

C[NH:1][C:2](C)(C)[NH2:3] → C[C:2](C)=[NH:3].C[NH2:1] (loss of methylamine): broken N1–C2, N3–H4; formed N1–H4; activation energy 229 kJ/mol

C[NH:1][C:2](C)(C)[NH2:3] → C[N:1]=[C:2](C)C.[NH3:3] (loss of ammonia): broken N1–H4, C2–N3; formed N3–H4; activation energy 249 kJ/mol

CN[C:1](C)([CH3:2])[NH2:3] → CN[C:1](C)=[CH2:2].[NH3:3] (loss of ammonia): broken C1–N3, C2–H4; formed N3–H4; activation energy 280 kJ/mol

CN[C:1](C)([CH3:2])[NH2:3] → CN[C:1](C)=[NH:3].[CH4:2] (loss of methane): broken C1–C2, N3–H4; formed C2–H4; activation energy 347 kJ/mol